Calculated reactions, lowest barriers found (gas phase, no zero-point energy; reactants and products apart; machine-learned potential)

product, barrier, reaction energy (kJ/mol)

C[SiH](O)CO.N=C1C=C1Cl
C[Si@H](CO)O[C@H]1C(N)=C1Cl	90 ± 3	-79 ± 3  (addition)
C[Si](O)(CO)NC1=C(Cl)C1	94 ± 3	-205 ± 3  (addition)
C[Si@](O)(CO)N[C@H]1C=C1Cl	143 ± 3	-184 ± 3  (addition)
C[Si@H](O)CO[C@@H]1C(=N)[C@H]1Cl	178 ± 3	-94 ± 3  (addition)
C=NCCBr.N=C/C(Br)=C\S
N=CC(Br)(C=S)CNCCBr	36 ± 3	-74 ± 3  (addition)
N=CC(Br)(CS)C/N=C/CBr	146 ± 3	-102 ± 3  (addition)
CN(CCBr)C(Br)(C=N)C=S	158 ± 3	-51 ± 3  (addition)
N=NC(=S)CON
N#N.NOC[C]S	73 ± 2	-40 ± 2  (loss of nitrogen)
N.N=NC(=S)C=O	211 ± 2	-131 ± 2  (loss of ammonia)
C=C1C/C1=C\C.CS/C=C(\C)Cl
C=C[C@]1([C@@H](SC)[C@H](C)Cl)CC1=C	151 ± 4	-118 ± 4  (addition)
C=C(Cl)[C@H](SC)[C@@]1(CC)CC1=C	152 ± 4	-118 ± 4  (addition)
C/C=C1\CC1(C)C/C(Cl)=C\SC	197 ± 9	-145 ± 4  (addition)